Calculated reactions, lowest barriers found (gas phase, electronic energies; reactants and products apart; closed-shell steps only)

C/C=C(\Cl)OC(=O)C#N
- CC(N=C=C=O)C(=O)Cl: barrier 1.90 ± 0.03 eV, energy change +1.31 ± 0.03 eV

* * *

C=C(N)[C@H](CC=O)[C@@H](N)O
- N=C1C[C@H](O)C[C@@H]1[C@@H](N)O: barrier 1.54 ± 0.03 eV, energy change -0.62 ± 0.03 eV
- C=C(N)C(C=O)CC=O.N: barrier 1.62 ± 0.03 eV, energy change +0.51 ± 0.03 eV
- C=C(N)C(C=N)CC=O.O: barrier 2.33 ± 0.03 eV, energy change +0.45 ± 0.03 eV

* * *

CN(C)C(=O)OC(C)(O)Cl
- CC(=O)Cl.CN(C)C(=O)O: barrier 0.57 ± 0.03 eV, energy change +0.19 ± 0.03 eV
- CC(=O)OC(=O)N(C)C.Cl: barrier 1.36 ± 0.03 eV, energy change +0.26 ± 0.03 eV

* * *

C/C(N)=C/CS.C=C(CF)CCl
- C=C(N)[C@H](CS)C[C@@H](CF)CCl: barrier 1.56 ± 0.04 eV, energy change -0.98 ± 0.04 eV
- C/C(=C/CS)NC(C)(CF)CCl: barrier 3.36 ± 0.04 eV, energy change -0.74 ± 0.04 eV

* * *

C/C=C/N=S.C=C(CS)OC
- CO[C@]1(CS)C[C@H](C)C=NS1: barrier 0.46 ± 0.09 eV, energy change -2.27 ± 0.09 eV
- CO/C(=C/C(C)/C=N\S)CS: barrier 0.73 ± 0.09 eV, energy change -1.36 ± 0.09 eV

* * *

C=C1NN[C@H]1[C@@](C)(N)Cl
- C=C1NNC1C(C)=N.Cl: barrier 1.18 ± 0.03 eV, energy change +0.74 ± 0.03 eV
- C[C@](N)(Cl)[C@@H]1NN2C[C@@H]12: barrier 3.10 ± 0.03 eV, energy change +0.66 ± 0.03 eV
- C=C1NN/C1=C(\C)N.Cl: barrier 3.16 ± 0.03 eV, energy change +0.77 ± 0.03 eV
- C=C(N)Cl.CC1=CNN1: barrier 3.22 ± 0.03 eV, energy change +1.36 ± 0.03 eV
- C[C@](N)(Cl)[C@@H]1N2N[C@@]12C: barrier 3.92 ± 0.03 eV, energy change +0.90 ± 0.03 eV
- C=C1[NH2+]N[C-]1C(C)(N)Cl: barrier 4.00 ± 0.03 eV, energy change +2.56 ± 0.03 eV

* * *

N[C@H]1C=C[C@H]2[C@@H](F)N2[SiH2]1
- F.N=CC1C=CC=N[SiH2]1: barrier 1.49 ± 0.03 eV, energy change -0.34 ± 0.03 eV
- N[C@H]1CC=C[C@@H](F)N=[SiH]1: barrier 2.22 ± 0.03 eV, energy change +0.36 ± 0.03 eV
- NC1=CC=CC(F)N[SiH2]1: barrier 2.46 ± 0.09 eV, energy change -1.03 ± 0.03 eV
- N[C@@H]1[SiH2]N=CC=C[C@@H]1F: barrier 2.60 ± 0.03 eV, energy change -0.51 ± 0.03 eV
- [NH3+][C@H]1[C-]=C[C@H]2[C@@H](F)N2[SiH2]1: barrier 3.01 ± 0.03 eV, energy change +2.89 ± 0.03 eV
- F[C@@H]1[C@@H]2C[C@@H]3N[C@@H]3[SiH2]N21: barrier 3.28 ± 0.03 eV, energy change +0.52 ± 0.03 eV
- NC1C=CC(CF)=N[SiH2]1: barrier 3.39 ± 0.09 eV, energy change -0.60 ± 0.03 eV

* * *

NN/C(CCO)=C(/N)O
- N.N=C(CCO)C(N)=O: barrier 0.94 ± 0.03 eV, energy change -1.58 ± 0.03 eV
- N.N=C(O)C(=N)CCO: barrier 2.79 ± 0.03 eV, energy change -0.89 ± 0.03 eV

* * *

ClCC1(Cl)CO1
- O=C(CCl)CCl: barrier 2.02 ± 0.02 eV, energy change -0.94 ± 0.02 eV
- O=CC(Cl)CCl: barrier 2.50 ± 0.09 eV, energy change -0.82 ± 0.02 eV
- Cl.Cl/C=C1\CO1: barrier 2.57 ± 0.02 eV, energy change +1.28 ± 0.02 eV
- ClC1(Cl)COC1: barrier 2.85 ± 0.02 eV, energy change +0.15 ± 0.02 eV
- OC/C(Cl)=C/Cl: barrier 2.87 ± 0.02 eV, energy change -0.40 ± 0.02 eV

* * *

CCO/C(N)=C/OO
- CCOC(=N)C=O.O: barrier 0.15 ± 0.03 eV, energy change -2.77 ± 0.03 eV

* * *

N#CC1=C=CCCC1F
- F.N#CC1=C=CCC=C1: barrier 2.71 ± 0.03 eV, energy change +0.54 ± 0.03 eV
- F.N#CC1=CCCC#C1: barrier 3.07 ± 0.03 eV, energy change +1.13 ± 0.03 eV
- N=C=C=C=CC/C=C\F: barrier 4.10 ± 0.03 eV, energy change +1.08 ± 0.03 eV

* * *

COCOC1(Cl)CN1C
- C/N=C(\CCl)OCOC: barrier 2.08 ± 0.09 eV, energy change -1.00 ± 0.03 eV
- COCOC1=CN1C.Cl: barrier 2.37 ± 0.03 eV, energy change +2.54 ± 0.03 eV
- C=NC(C)(Cl)OCOC: barrier 2.66 ± 0.09 eV, energy change -0.88 ± 0.03 eV
- C/N=C/C(Cl)OCOC: barrier 2.92 ± 0.09 eV, energy change -0.66 ± 0.03 eV
- C=O.COC1(Cl)CN1C: barrier 3.55 ± 0.03 eV, energy change +0.63 ± 0.03 eV
- CN1C=C1Cl.COCO: barrier 3.83 ± 0.03 eV, energy change +2.61 ± 0.03 eV